[1,6] hydrogen shift, calculated reaction energy and barrier (electronic energies, gas phase; closed-shell steps only; machine-learned potential)

reaction energy, barrier in kcal/mol
CC1=C(N)N=C=C1 | CC1=C[C]NC1=N | -24 ± 2 | 37 ± 2
CC#CSC1=C(CO)C1 | C/C=[C-]/[S+]=C1/C/C1=C/O | 23 ± 1 | 39 ± 1
C=C(N)C(C)SC#CN | C=C([NH-])C(C)[S+]=C=CN | 46 ± 2 | 58 ± 2
N#CC/C=C/C(O)B(O)O | [NH+]#CC/C=C/C(O)=[B-](O)O | 55 ± 1 | 62 ± 1